Easiest reactions found, calculated (gas phase, electronic energies; reactants and products apart; ±2 kJ/mol)

C=C(S)C(S)(Br)CC

| product | barrier (kJ/mol) | reaction energy (kJ/mol) | kind |
|---|---|---|---|
| Br.C=C(S)/C(S)=C\C | 161 | +70 | loss of hydrogen bromide |
| CCC(=S)C(C)(S)Br | 177 | -17 |  |
| CCC(S)(Br)C(C)=S | 233 | -16 | [1,3] hydrogen shift |
| C/C(S)=C(/S)Br.C=C | 248 | +106 | loss of ethylene |
| C=C(S)C(=S)Br.CC | 334 | +72 | loss of ethane |

---

S=C/C=C1/CN1.[C]1C=NCN1

| product | barrier (kJ/mol) | reaction energy (kJ/mol) | kind |
|---|---|---|---|
| S=C[C@H](C1=NC1)[C@H]1C=NCN1 | -20 | -186 | addition |
| S=C[C@H](C1=CN1)[C@@H]1C=NCN1 | 120 | -48 | addition |

---

C[SiH2][C@H](F)[C@H]([SiH3])Br

| product | barrier (kJ/mol) | reaction energy (kJ/mol) | kind |
|---|---|---|---|
| C[SiH2]C(F)C[SiH2]Br | 186 | -156 |  |
| C[Si@@H](F)C[C@H]([SiH3])Br | 204 | -246 |  |
| C[SiH2][C@@H](Br)[C@H](F)[SiH3] | 208 | -2 |  |
| C[SiH2]/C=C(\[SiH3])Br.F | 230 | +24 | loss of hydrogen fluoride |
| C/[SiH]=C/C([SiH3])Br.F | 302 | +100 | loss of hydrogen fluoride |

---

CCC(=N)NC.FCC1C[SiH2]1

| product | barrier (kJ/mol) | reaction energy (kJ/mol) | kind |
|---|---|---|---|
| CC[C@H](NC)N[Si@H]1C[C@@H]1CF | 146 | -113 | addition |
| CCC(=N)CC(CF)[SiH2]NC | 146 | -187 |  |

---

C=C/C=C/C.C=CC1=NNC1

| product | barrier (kJ/mol) | reaction energy (kJ/mol) | kind |
|---|---|---|---|
| C[C@H]1C=CCC[C@H]1C1=NNC1 | 74 | -164 | [4+2] cycloaddition |
| C[C@H]1C=CC[C@@H](C2=NNC2)C1 | 78 | -167 | [4+2] cycloaddition |
| C=C[C@]12CC=C[C@@H](C)N1NC2 | 95 | -111 | [4+2] cycloaddition |
| C=C[C@H]1CC=C2CNN2[C@@H]1C | 123 | -116 | [4+2] cycloaddition |
| C=CC(C=C)CCC1=NNC1 | 146 | -64 | addition |

---

C=N/C(C)=C(\C)C#N

| product | barrier (kJ/mol) | reaction energy (kJ/mol) | kind |
|---|---|---|---|
| C=C(C#N)/C(C)=N\C | 156 | +21 | [1,5] hydrogen shift |

---

C[S+](/C=C/C=O)O[B-](F)(F)F

| product | barrier (kJ/mol) | reaction energy (kJ/mol) | kind |
|---|---|---|---|
| C[S+]([CH-]C(F)C=O)OB(F)F | 190 | +148 | [1,5] shift of a group |

---

O[C@H]1OC[C@]1(O)CP

| product | barrier (kJ/mol) | reaction energy (kJ/mol) | kind |
|---|---|---|---|
| O=CC(O)(CO)CP | 165 | -47 |  |
| C=C(O)CP.O=CO | 235 | -42 | retro-[2+2] cycloaddition |
| O.OC1OC/C1=C\P | 293 | +78 | loss of water |
| COC(O)C(=O)CP | 349 | -38 |  |